Calculated barriers (gas phase, electronic energies; closed-shell steps only; from a machine-learned potential, ±0.6 kcal/mol)

# CC[C@H](NN)[C@H](Cl)OC

| product | barrier (kcal/mol) |
|---|---|
| CCC(=N)C(Cl)OC.N | 70.1 |